Ring closure (ring of 4), calculated (gas phase, electronic energies; closed-shell steps only; from a machine-learned potential)

(barrier, reaction energy; kJ/mol)
NCSC=S → [S-]C1[NH2+]CS1: 142 ± 1, 139 ± 2
C=C(C)C1=CCCCC1C → CC1=C2[C@@H](CCC[C@@H]2C)C1: 185 ± 2, 38 ± 2
C#CC(C=C)=C(C)C → C#CC1=CCC1(C)C: 195 ± 1, 35 ± 1
C=C(O)/N=C(/C)OC → COC1(C)CC(O)=N1: 146 ± 2, 1 ± 2
CC/C(Cl)=C/C(=O)O → CCC1(Cl)C=C(O)O1: 251 ± 2, 153 ± 2
C=C/N=C\O → OC1CC=N1: 227 ± 1, 59 ± 1
C=C1CCO/C(=C\C)C1=C → C=C1CCOC2=C1CC2C: 174 ± 2, 15 ± 2
C=C=C(N=O)C(=C)C1CC1 → C=C1CC(C2CC2)=C1N=O: 137 ± 3, -47 ± 9
CNC(Cl)/C=C/C=O → CN[C@@H](Cl)[C@@H]1C=CO1: 215 ± 2, 101 ± 2
C=C(F)/C(=N\C)C(=O)O → CN1CC(F)=C1C(=O)O: 232 ± 3, 58 ± 3